Calculated reaction path (gas phase, no zero-point energy; machine-learned potential, ±0.6 kcal/mol)

N=CCC#CCCl → C=C=C(Cl)CC=N ([1,3] shift of a group)

Reactant (Å):
N -1.134 -2.169 1.998
C -1.221 -1.288 1.088
C -0.666 0.093 1.313
C 0.142 0.543 0.183
C 0.785 0.887 -0.777
C 1.565 1.316 -1.923
Cl 0.695 1.015 -3.462
H -1.573 -3.035 1.694
H -1.694 -1.461 0.119
H -0.083 0.082 2.232
H -1.498 0.786 1.453
H 1.767 2.381 -1.885
H 2.504 0.774 -1.988

Transition state (Å), 56.7 kcal/mol above it:
N -1.181 -2.172 1.540
C -1.190 -1.242 0.677
C -0.750 0.145 1.073
C 0.345 0.645 0.256
C 1.436 1.097 -0.148
C 1.930 1.377 -1.382
Cl -0.380 0.484 -2.137
H -1.518 -3.038 1.127
H -1.501 -1.355 -0.362
H -0.402 0.116 2.108
H -1.591 0.838 1.003
H 1.849 2.372 -1.797
H 2.541 0.656 -1.908

Product (Å), at -0.1 kcal/mol:
N -0.828 -2.074 1.520
C -1.218 -1.297 0.592
C -0.873 0.163 0.633
C -0.216 0.625 -0.636
C 1.029 0.997 -0.750
C 2.275 1.379 -0.840
Cl -1.245 0.627 -2.049
H -1.148 -3.024 1.343
H -1.806 -1.634 -0.264
H -0.207 0.338 1.475
H -1.788 0.743 0.779
H 2.552 2.414 -0.694
H 3.060 0.669 -1.063

Changing bonds at start, saddle and product (Å; atoms numbered as listed): C6-Cl7 1.79, 2.59, 3.80; C4-Cl7 3.72, 2.51, 1.75


C/C=C(/B(C)C)C1(OC)NO1 → C=C/C(B(C)C)=C(\OC)ON

Reactant (Å):
C 2.382 0.157 -1.283
C 0.936 -0.214 -1.267
C 0.109 -0.333 -0.210
B -1.401 -0.713 -0.382
C -2.306 -0.895 0.885
C -2.050 -0.936 -1.794
C 0.595 -0.106 1.187
O 0.229 1.099 1.759
C 0.737 2.237 1.076
N 1.832 -0.698 1.629
O 0.452 -1.150 2.070
H 2.785 0.349 -0.296
H 2.526 1.041 -1.908
H 2.963 -0.646 -1.737
H 0.510 -0.409 -2.244
H -2.067 -0.219 1.706
H -3.372 -0.841 0.667
H -2.107 -1.905 1.266
H -2.680 -1.828 -1.785
H -1.381 -0.995 -2.649
H -2.739 -0.100 -1.969
H 1.830 2.232 1.065
H 0.369 2.284 0.052
H 0.388 3.102 1.629
H 2.118 -0.135 2.434

Transition state (Å), 46.0 kcal/mol above it:
C 2.474 0.044 -1.161
C 1.097 -0.196 -1.305
C 0.120 -0.171 -0.306
B -1.341 -0.524 -0.523
C -2.316 -0.707 0.710
C -1.952 -0.740 -1.962
C 0.637 -0.113 1.078
O 0.384 0.902 1.944
C 0.361 2.201 1.346
N 1.951 -0.736 1.215
O 0.730 -1.338 1.780
H 2.808 0.839 -0.500
H 3.111 -0.113 -2.018
H 2.404 -0.885 0.152
H 0.767 -0.565 -2.271
H -2.022 -0.179 1.618
H -3.346 -0.437 0.471
H -2.336 -1.774 0.964
H -2.551 -1.655 -1.985
H -1.243 -0.775 -2.788
H -2.655 0.073 -2.173
H 1.363 2.495 1.031
H -0.309 2.218 0.490
H 0.009 2.873 2.122
H 2.518 -0.360 1.971

Product (Å), at 3.0 kcal/mol:
C 1.668 1.611 -1.541
C 0.508 0.964 -1.372
C 0.127 0.153 -0.201
B -0.717 -1.117 -0.443
C -1.574 -1.841 0.668
C -0.918 -1.623 -1.924
C 0.522 0.527 1.049
O 0.864 1.736 1.499
C 0.239 2.883 0.928
N 1.132 -1.603 1.788
O 0.631 -0.297 2.119
H 2.435 1.606 -0.777
H 1.874 2.152 -2.454
H 0.382 -2.225 2.069
H -0.200 0.978 -2.193
H -1.551 -1.398 1.663
H -2.616 -1.851 0.334
H -1.295 -2.898 0.736
H -1.318 -2.635 -1.980
H -0.012 -1.565 -2.529
H -1.651 -0.970 -2.412
H 0.877 3.319 0.164
H -0.715 2.612 0.483
H 0.095 3.581 1.748
H 1.871 -1.719 2.476

Bond lengths, start to saddle to product (Å; atoms in order): C1-H14 1.09, 1.61, 5.42; C7-N10 1.44, 1.46, 2.33; N10-H14 3.55, 1.16, 1.01